Isomers by computed energy, kcal/mol (electronic energies, gas phase; best shapes found; machine-learned potential, ±0.6 kcal/mol)

N=C[C@]1(Cl)N=C[C@@H](N)N1 < NC1CN=C(Cl)C=NN1 < NC1=CN=C(Cl)CNN1 < NC1C=NC(Cl)=CNN1 < N=C/C(Cl)=N\[C@H]1N[C@@H]1N < ClC1=N[C@H]2N[C@H]2NNC1 < Cl[C-]1N=C[C@H]2NN[C@@H]1[NH2+]2
0.0, 18.9, 21.6, 30.5, 30.9, 41.1, 73.2